Calculated reaction path (gas phase, electronic energies; ±0.7 kcal/mol)

CNCOC(O)OC(C)=O → C=NC.CC(=O)OC(O)O

Reactant (Å):
C -2.535 -0.317 2.022
N -2.313 0.796 1.107
C -0.965 1.213 1.022
O -0.130 0.153 0.505
C 1.123 0.570 0.168
O 1.896 0.675 1.314
O 1.695 -0.443 -0.647
C 1.305 -0.428 -1.945
C 1.890 -1.592 -2.684
O 0.591 0.416 -2.417
H -2.234 -0.010 3.023
H -3.596 -0.552 2.048
H -1.977 -1.218 1.757
H -2.664 0.578 0.185
H -0.604 1.486 2.013
H -0.882 2.067 0.346
H 1.102 1.506 -0.396
H 2.733 1.083 1.079
H 2.972 -1.595 -2.571
H 1.617 -1.528 -3.730
H 1.512 -2.516 -2.251

Transition state (Å), 43.1 kcal/mol above it:
C -2.489 -0.571 2.579
N -2.008 0.561 1.812
C -1.019 1.301 2.144
O -0.272 0.548 0.020
C 0.877 0.871 -0.464
O 1.796 1.164 0.588
O 1.558 -0.274 -1.184
C 1.221 -0.427 -2.461
C 1.911 -1.618 -3.073
O 0.458 0.286 -3.073
H -2.149 -0.473 3.606
H -3.573 -0.595 2.553
H -2.089 -1.483 2.142
H -2.207 0.593 0.812
H -0.578 1.174 3.124
H -0.683 2.064 1.468
H 0.895 1.680 -1.203
H 2.663 1.284 0.192
H 2.976 -1.592 -2.854
H 1.743 -1.621 -4.144
H 1.505 -2.529 -2.635

Product (Å), at +3.4 kcal/mol:
C -1.570 -0.996 2.673
N -0.822 0.094 2.078
C -0.035 0.754 2.822
O -1.066 1.158 -0.493
C 0.148 1.422 -1.010
O 0.959 2.017 -0.045
O 0.845 0.208 -1.388
C 0.560 -0.283 -2.615
C 1.239 -1.603 -2.825
O -0.144 0.270 -3.418
H -1.362 -1.118 3.739
H -2.634 -0.812 2.531
H -1.324 -1.917 2.148
H -0.959 0.722 0.386
H 0.092 0.526 3.882
H 0.529 1.569 2.384
H 0.032 2.031 -1.901
H 1.846 2.081 -0.406
H 2.294 -1.528 -2.573
H 1.115 -1.912 -3.857
H 0.791 -2.341 -2.163

Changing bonds at start, saddle and product (Å; atoms numbered as listed): N2-H14 1.01, 1.02, 1.81; C3-O4 1.44, 2.37, 3.49; O4-H14 2.59, 2.09, 0.99


CC/C(F)=C(/N)C(O)=C=O → C/C=C(F)/C(N)=C(/O)C=O ([1,5] hydrogen shift)

Reactant (Å):
C 0.204 -2.681 -0.347
C -0.614 -1.399 -0.209
C 0.028 -0.426 0.712
F 0.357 -0.969 1.918
C 0.320 0.874 0.556
N 0.929 1.635 1.569
C -0.081 1.627 -0.628
O 0.838 2.472 -1.252
C -1.308 1.514 -1.111
O -2.391 1.402 -1.527
H 0.326 -3.170 0.617
H -0.292 -3.375 -1.022
H 1.194 -2.464 -0.746
H -1.617 -1.640 0.152
H -0.731 -0.924 -1.182
H 1.601 2.283 1.186
H 1.367 1.054 2.267
H 0.623 3.378 -1.023

Transition state (Å), 21.6 kcal/mol above it:
C -0.482 -2.642 -0.074
C -0.629 -1.150 0.109
C 0.387 -0.462 0.846
F 1.337 -1.188 1.490
C 0.644 0.865 0.613
N 1.602 1.585 1.300
C -0.102 1.492 -0.410
O 0.219 2.797 -0.677
C -0.809 0.783 -1.403
O -1.696 1.016 -2.172
H -0.663 -3.155 0.870
H -1.203 -3.007 -0.802
H 0.519 -2.903 -0.411
H -1.644 -0.839 0.345
H -0.518 -0.569 -1.034
H 1.979 2.367 0.792
H 2.297 1.022 1.761
H -0.485 3.176 -1.211

Product (Å), at -23.8 kcal/mol:
C -0.510 -2.859 0.673
C -0.519 -1.375 0.505
C 0.571 -0.614 0.452
F 1.797 -1.172 0.635
C 0.653 0.837 0.283
N 1.444 1.514 1.178
C -0.057 1.515 -0.656
O 0.017 2.874 -0.657
C -0.805 0.940 -1.750
O -1.359 1.676 -2.557
H -1.049 -3.143 1.576
H -1.010 -3.341 -0.168
H 0.504 -3.243 0.737
H -1.464 -0.859 0.435
H -0.826 -0.149 -1.849
H 1.688 2.453 0.912
H 2.179 0.984 1.611
H -0.502 3.148 -1.430

Bond lengths, start to saddle to product (Å; atoms in order): C2-H15 1.09, 1.29, 2.67; C9-H15 2.51, 1.43, 1.09